Hydrogen shift, calculated (gas phase, electronic energies; closed-shell steps only)

(reaction energy; kcal/mol)
C=C1NC[C@H](N)[C@H]1C → C=C1[NH2+]C[C-](N)C1C: 77.9 ± 0.6
N=CC(O)C1=CNOC1 → N=CC(O)C1=C[NH2+]O[CH-]1: 57.8 ± 0.6
CC1(C)NCCNC1=S → CC1(C)[NH2+]C[CH-]NC1=S: 57.7 ± 0.6
C/C=C1\N=CN=N1 → C=Cc1nnc[nH]1: -16.2 ± 0.5
O=C(F)N1[C@H]2CN[C@@H]1C2 → O=C(F)N1[C@H]2[CH-][C@@H]1C[NH2+]2: 67.3 ± 0.7
CC1CCBO1 → CC1=[O+][BH2-]CC1: 32.6 ± 0.4
CCC1(C)OCCC1=O → CCC1(C)[OH+]CC=C1[O-]: 61.2 ± 0.4
CC(C)C(=O)C1=NNCC1C → CC(C)/C([O-])=C1\N[NH+]=CC1C: 56.0 ± 2.2
COC1=NOCC=C1N → COC1[N-]OC=CC1=[NH2+]: 26.5 ± 0.6